Calculated reaction energies (electronic energies, gas phase; products apart; ±0.017 eV)

reactant: O=C(O)CC(=O)OCCO
product: C=C(O)OCCO.O=C=O
reaction energy: 0.85 eV

reactant: O=C(O)CC(=O)OCCO
product: O=C(O)CC1(O)OCCO1
reaction energy: 0.20 eV

reactant: O=C(O)CC(=O)OCCO
product: O=C(C=C(O)O)OCCO
reaction energy: 0.47 eV

reactant: O=C(O)CC(=O)OCCO
product: O=C=CC(=O)O.OCCO
reaction energy: 1.54 eV

reactant: O=C(O)CC(=O)OCCO
product: C=CO.O=C(O)CC(=O)O
reaction energy: 0.60 eV

reactant: O=C(O)CC(=O)OCCO
product: CC(=O)OCCO.O=C=O
reaction energy: -0.29 eV

reactant: O=C(O)CC(=O)OCCO
product: C=O.COC(=O)CC(=O)O
reaction energy: 0.96 eV

reactant: O=C(O)CC(=O)OCc1ccccc1
product: C=C(O)OCc1ccccc1.O=C=O
reaction energy: 0.81 eV

reactant: CC#COC(=O)CC(=O)O
product: C=C(O)OC#CC.O=C=O
reaction energy: 0.68 eV

reactant: CC#COC(=O)CC(=O)O
product: C=C=O.CC#CO.O=C=O
reaction energy: 1.06 eV

reactant: CC#COC(=O)CC(=O)O
product: CC=C=O.O=C=CC(=O)O
reaction energy: -0.12 eV

reactant: CC#COC(=O)CC(=O)O
product: CC#CO.O=C=CC(=O)O
reaction energy: 1.14 eV

reactant: CC#COC(=O)CC(=O)O
product: CC#COC(=O)C=C(O)O
reaction energy: 0.26 eV

reactant: COC(=O)OC(=O)CC(=O)O
product: COC(=O)O.O=C=CC(=O)O
reaction energy: 0.82 eV

reactant: COC(=O)OC(=O)CC(=O)O
product: COC(=O)CC(=O)O.O=C=O
reaction energy: -0.67 eV

reactant: COC(=O)OC(=O)CC(=O)O
product: COC(=O)OC(=O)C=C(O)O
reaction energy: 0.36 eV

reactant: COC(=O)OC(=O)CC(=O)O
product: COC(=O)O/C(O)=C\C(=O)O
reaction energy: 0.58 eV

reactant: COC(=O)OC(=O)CC(=O)O
product: COC(=O)OC(=O)C=C=O.O
reaction energy: 1.38 eV